N=C=NCB(O)O with 10 partners: lowest computed barriers found (electronic energies, gas phase; reactants and products apart; closed-shell steps only; ±0.8 kcal/mol)

- phenol → N/C(=N/CB(O)O)Oc1ccccc1 (barrier 35.7 kcal/mol, reaction energy -19.2 kcal/mol)
- hydroxylamine → N=C(NCB(O)O)ON (barrier 42.4 kcal/mol, reaction energy -23.7 kcal/mol)
- imidazole → N#CN(CB(O)O)C1CNC=N1 (barrier 37.7 kcal/mol, reaction energy -5.4 kcal/mol)
- 1,3-butadiene → N=C1CC=CCN1CB(O)O (barrier 36.1 kcal/mol, reaction energy -41.0 kcal/mol)
- acetic acid → CC(=O)O.N#CNCB(O)O (barrier 16.4 kcal/mol, reaction energy 0.0 kcal/mol)
- performic acid → N=C(NCB(O)O)OOC=O (barrier 31.3 kcal/mol, reaction energy -16.6 kcal/mol)
- formonitrile oxide → N=c1oncn1CB(O)O (barrier 25.4 kcal/mol, reaction energy -57.2 kcal/mol)
- formic acid → N=C(NCB(O)O)OC=O (barrier 10.5 kcal/mol, reaction energy -18.8 kcal/mol)
- hydrogen cyanide → N#C/C(N)=N\CB(O)O (barrier 36.4 kcal/mol, reaction energy -23.8 kcal/mol)
- furan → N#CN(CB(O)O)C1C=COC1 (barrier 35.5 kcal/mol, reaction energy -3.9 kcal/mol)